Dissociation, calculated (electronic energies, gas phase; products apart, ions in contact; machine-learned potential)

(barrier, reaction energy; kcal/mol)
C/C(N)=C(\CCl)C(Br)CF | CC(=[NH2+])/C(=C\CF)CCl.[Br-] | 14.7 ± 0.7 | 11.5 ± 0.7
C#CC(O)=C=O | C#C[C]O.[C-]#[O+] | 37.6 ± 0.2 | 35.2 ± 0.2
N[C@@]1(Br)NCP[C@H]1Cl | NC1=[NH+]CPC1Cl.[Br-] | 2.9 ± 0.6 | -0.9 ± 0.6
CCCOC(O)(Cl)NC | CCCO/C(O)=[NH+]/C.[Cl-] | 10.8 ± 0.6 | -3.7 ± 0.6
CON1SC=C=NC1=O | C[O-].O=C1N=C=C[S+]=N1 | 25.7 ± 2.1 | 24.9 ± 2.1
CSC(C)([O-])C#N | CSC(C)=O.[C-]#N | 10.9 ± 0.5 | 3.4 ± 0.5
CC1=CC(=C=O)CC1(N)Br | CC1=CC(=C=O)CC1=[NH2+].[Br-] | 9.1 ± 0.7 | -0.9 ± 0.8